Calculated start, saddle point and product (electronic energies, gas phase; ±0.05 eV)

Cl[C@@]12C[C@@H]1CN2 → C=CCC(=N)Cl

12
reactant, positions in Å
Cl 2.04 -1.53 -0.75
C 0.62 -0.60 -0.37
C -0.35 -1.02 0.67
C 0.32 0.34 0.78
C -0.29 1.27 -0.26
N 0.09 0.32 -1.35
H 0.01 -1.76 1.37
H -1.41 -1.08 0.43
H 0.95 0.61 1.61
H -1.36 1.43 -0.15
H 0.22 2.22 -0.37
H -0.68 -0.06 -1.88

12
transition state, 1.49 eV above the reactant
Cl 1.34 -2.07 -1.33
C 0.46 -0.83 -0.54
C -0.12 -0.90 0.83
C -0.13 0.59 1.15
C -0.46 1.23 -0.13
N 0.25 0.31 -1.17
H 0.48 -1.51 1.50
H -1.12 -1.35 0.75
H 0.82 0.93 1.56
H -1.52 1.19 -0.42
H -0.08 2.24 -0.27
H 0.24 0.32 -2.19

12
product, -1.29 eV relative to the reactant
Cl 0.69 -2.69 -1.27
C 0.69 -0.95 -0.93
C 0.01 -0.62 0.36
C -0.05 0.85 0.64
C -1.18 1.49 0.94
N 1.22 -0.10 -1.70
H 0.56 -1.14 1.15
H -0.99 -1.05 0.34
H 0.88 1.39 0.58
H -2.13 0.96 0.99
H -1.19 2.55 1.15
H 1.64 -0.53 -2.52

Changing bonds at start, saddle and product (Å; atoms numbered as listed): C2–C4 1.51, 2.28, 2.50; C5–N6 1.50, 1.56, 3.91